Calculated reactions, lowest barriers found (gas phase, no zero-point energy; products apart; ±3 kJ/mol)

reaction, reaction energy, barrier (kJ/mol)
CNC(C)(OC)P(C)CO>>C=C(NC)P(C)CO.CO  +45  211
CNC(C)(OC)P(C)CO>>C=C(OC)P(C)CO.CN  +73  280
CNC(C)(OC)P(C)CO>>C=P(C)(O)C(C)(NC)OC  -14  303